Calculated reactions, lowest barriers found (gas phase, no zero-point energy; relative to separate molecules; products apart, ions in contact; ±0.9 kcal/mol)

CC(=O)O.COCCCOS(C)(=O)=O
* C=S(=O)(OCCCOC)OC(C)(O)O, energy change +52 kcal/mol; activation energy 54 kcal/mol
* COC(C)=O.COCCCOS(=O)O, energy change +16 kcal/mol; activation energy 93 kcal/mol


C=[N+]=[N-].CS(=O)(=O)OCCC1CO1
* C=N/N=C\CCOS(C)(=O)=O.C=O, energy change -13 kcal/mol; activation energy 47 kcal/mol
* C=[N+]=NCCC1CO1.CS(=O)(=O)[O-], energy change +14 kcal/mol; activation energy 56 kcal/mol
* CS1(=O)(OCCC2CO2)N=NCO1, energy change +28 kcal/mol; activation energy 56 kcal/mol
* C=NN(C)S(=O)(=O)OCCC1CO1, energy change -10 kcal/mol; activation energy 80 kcal/mol


C=[N+]=[N-].CCOS(C)(=O)=O
* C#[N+][NH-].C=C.CS(=O)(=O)O, energy change +43 kcal/mol; activation energy 53 kcal/mol
* C=NN(C)S(=O)(=O)OCC, energy change -9 kcal/mol; activation energy 78 kcal/mol
* C=NN(C)COS(C)(=O)=O, energy change -11 kcal/mol; activation energy 95 kcal/mol


CCO.CCOS(C)(=O)=O
* CCOS(C)(=O)(O)OCC, energy change +37 kcal/mol; activation energy 46 kcal/mol
* CCOC.CCOS(=O)O, energy change +15 kcal/mol; activation energy 75 kcal/mol